Computed reactions and their energies (gas phase, electronic energies; relative to separate molecules; products apart, ions in contact; closed-shell steps only; from a machine-learned potential)

reaction, reaction energy (kJ/mol)
F/C=C1\CC1S.OCCCNF>>OCCCN(F)[C@]1(CF)C[C@H]1S,-140 ± 4
CC(O)SC(=S)S>>CC=O.S=C(S)S,80 ± 2
CC(O)SC(=S)S>>C=CO.S=C(S)S,118 ± 2
CC(O)SC(=S)S>>CC(O)S.S=C=S,6 ± 2
CC(O)SC(=S)S>>CC1OC(S)(S)S1,86 ± 2
CC(O)SC(=S)S>>CC1OC(=S)S1.S,81 ± 2
C=C=C(N=O)C(=O)CC=N>>C#C/C(N=O)=C(\O)CC=N,8 ± 3
C[C@]12NC=C[C@H]1[C@@H]2N>>CC1=[NH+][CH-]C=CC1N,17 ± 2
C[C@]12NC=C[C@H]1[C@@H]2N>>CC(/C=C\C=N)=C\N,-18 ± 2
C=C1C=CSC(C)=N1>>C=C=CC=S.CC#N,173 ± 2
C=C1C=CSC(C)=N1>>C=C1C=CSC(=C)N1,45 ± 2
C=C1C=CSC(C)=N1>>CC12CC(=N1)C=CS2,256 ± 2
C=C1C=CSC(C)=N1>>CC1=NC2=CC(C2)S1,257 ± 2
CC(C)(S)CN.CSN[SiH3]>>CSNCC(C)(C)S.N[SiH3],-4 ± 3
CC(C)(S)CN.CSN[SiH3]>>CC(C)(C)S.CSN[SiH2]N,-138 ± 3
CC(C)(S)CN.CSN[SiH3]>>C.CC(C)(S)CNSN[SiH3],-8 ± 3
CC(P)=C1CC1.O=C=C1NC1P>>C[C@H](P)C1(C(=O)C2=N[C@H]2P)CC1,-199 ± 4
CC(P)=C1CC1.O=C=C1NC1P>>C[C@](P)(C(=O)C1=N[C@@H]1P)C1CC1,-185 ± 4
CC(P)=C1CC1.O=C=C1NC1P>>CC(=P)C1([C@]2(C=O)N[C@H]2P)CC1,-241 ± 4
CC(P)=C1CC1.O=C=C1NC1P>>O=C[C@]1(CC(P)=C2CC2)N[C@@H]1P,-180 ± 4
CC(=N)C#C[C@H]1[C@@H]2CN12>>C=N/C=C/C#CC(C)=N,-126 ± 3
CC(=N)C#C[C@H]1[C@@H]2CN12>>CC(=N)C#CC1[C-]2C[NH+]21,181 ± 3
CC(=N)C#C[C@H]1[C@@H]2CN12>>CC(N)=C=C=C1C2CN12,82 ± 3
CC(=N)C#C[C@H]1[C@@H]2CN12>>C#C[C@H]1[C@@H]2CN12.CC#N,36 ± 3
OC1CCOO1.S=NC1CN1>>C1C[C@H](OSN[C@H]2CN2)OO1,-97 ± 9
C[C@]12N[C@H](S)[C@@]1(C)O2>>C[C@@]1(N)O[C@]1(C)C=S,-45 ± 2
C[C@]12N[C@H](S)[C@@]1(C)O2>>C=C1N[C@H](S)[C@@]1(C)O,-41 ± 2
C[C@]12N[C@H](S)[C@@]1(C)O2>>CC1=N[C@H](S)[C@@]1(C)O,-59 ± 2
C[C@]12N[C@H](S)[C@@]1(C)O2>>C=C1[C@@H](S)N[C@]1(C)O,-37 ± 2
C[C@]12N[C@H](S)[C@@]1(C)O2>>C[C@]12N=C[C@@]1(C)O2.S,144 ± 2
C[C@H](OO)[C@@](C)(O)S>>CC(=S)C(C)OO.O,46 ± 2
C[C@H](OO)[C@@](C)(O)S>>CC(O)=[SH+].CC=O.[OH-],167 ± 9
C[C@H](OO)[C@@](C)(O)S>>CC(=O)C(C)OO.S,33 ± 2
C[C@H](OO)[C@@](C)(O)S>>C=C(S)C(C)OO.O,60 ± 2
CSC1=C=CCNO1>>C#CC(=O)SC.C=N,-151 ± 2
CSC1=C=CCNO1>>C[S+]=C=C=CCN[O-],62 ± 9